Calculated reaction energies (gas phase, electronic energies; relative to the pair in contact; products in contact; ±0.7 kcal/mol)

# FCc1ccc(F)cc1.[OH-]

| product | reaction energy (kcal/mol) |
|---|---|
| FCc1[c-]cc(F)cc1.O | 5.0 |
| FCc1c[c-]c(F)cc1.O | 2.1 |
| F[CH-]c1ccc(F)cc1.O | 4.8 |
| OC1C=C(F)[CH-]C=C1CF | 4.2 |
| OCc1ccc(F)cc1.[F-] | -34.7 |

# CC(=O)OC(=O)CC(=O)O.C[C+](C)C

| product | reaction energy (kcal/mol) |
|---|---|
| CC(=O)/[O+]=C(/CC(=O)O)OCC(C)C | 1.3 |

# CC#[O+].NCCF

| product | reaction energy (kcal/mol) |
|---|---|
| C1C[NH2+]1.CC(=O)F | -24.1 |
| C1C[NH2+]1.C=C=O.F | 2.7 |